Computed reactions and their energies (gas phase, electronic energies; products apart; closed-shell steps only; from a machine-learned potential, ±0.8 kcal/mol)

{
  "reactant": "C[C@]1(COCN)C[C@H]1O",
  "reactions_kcal_mol": [
    {
      "product": "C=N.C[C@]1(CO)C[C@H]1O",
      "reaction_energy": 19.0
    },
    {
      "product": "CC(C)(C=O)COCN",
      "reaction_energy": -16.6
    }
  ]
}

{
  "reactant": "C=C(C(=C=N)CC)C(C)(C)O",
  "reactions_kcal_mol": [
    {
      "product": "CC/C(C#N)=C(/C)C(C)(C)O",
      "reaction_energy": -25.0,
      "type": "[1,5] hydrogen shift"
    },
    {
      "product": "CC/C(C#N)=C(\\C)C(C)(C)O",
      "reaction_energy": -25.3,
      "type": "[1,5] hydrogen shift"
    },
    {
      "product": "C/C(=C1/C(=N)C1C)C(C)(C)O",
      "reaction_energy": 16.4
    },
    {
      "product": "C.C=C(C(C)=O)C(=C=N)CC",
      "reaction_energy": 5.6,
      "type": "loss of methane"
    }
  ]
}